Substituent effects on [R]C=CCS, computed (gas phase, electronic energies; closed-shell steps only; lowest routes found)

R = chloromethyl: SC/C=C/CCl → S[C@@H]1C[C@H]1CCl

| R | barrier (kJ/mol) | reaction energy (kJ/mol) |
|---|---|---|
| chloromethyl | 302 ± 9 | 24 ± 2 |
| H | 304 ± 8 | 26 ± 1 |
| silyl | 295 ± 9 | 26 ± 1 |
| methylthio | 275 ± 9 | 26 ± 2 |
| trifluoromethyl | 309 ± 9 | 18 ± 2 |